Calculated relative energies of isomers, kcal/mol (gas phase, no zero-point energy; best shapes found; from a machine-learned potential, ±0.5 kcal/mol)

isomer,energy
C/C(=N\N)SC(C)C=N,0.0
C/C=C/NN(N)C(C)=S,18.9
C[C@H]1C=[NH+]N(N)[C@]1(C)[S-],33.9
C=C(S)N(N)N/C=C/C,38.0

isomer,energy
CC(=O)CCc1ccccc1,0.0
C/C(O)=C/Cc1ccccc1,10.9
C=C(O)CCc1ccccc1,11.5
C/C(O)=C\Cc1ccccc1,11.9
CC1=CCC2(C=CC=CC2)O1,33.0
C=C1CCC2(C=CC=CC2)O1,34.9
C=C1CC[C@H]2C=CC=C[C@@H]2O1,39.8
C=C(C)OC1C=CC=CC1=C,51.7

isomer,energy
O=C(O)CC(=O)CCF,0.0
O=C(O)/C=C(/O)CCF,4.7
O=C(O)C/C(O)=C\CF,9.3

isomer,energy
CC(C)(C)C/C(O)=C/C(N)=O,0.0
CC(C)(C)CC(=O)CC(N)=O,1.6
CC(C)(C)CCC(=O)C(N)=O,4.1